Calculated reaction path (gas phase, electronic energies; ±2 kJ/mol)

FC1=C(Br)ONS1 → N=[S+]/C(F)=C(\[O-])Br (ring opening)

Reactant (Å):
F -1.536 -1.672 -0.069
C -0.781 -0.602 0.107
C -0.020 0.001 -0.805
Br 0.200 -0.440 -2.583
O 0.606 1.155 -0.382
N 0.678 1.082 1.066
S -0.786 0.326 1.607
H 1.417 0.390 1.209

Transition state (Å), 40 kJ/mol above it:
F -1.449 -1.678 -0.130
C -0.612 -0.678 0.132
C 0.103 -0.004 -0.812
Br -0.076 -0.405 -2.627
O 0.808 1.050 -0.511
N 0.564 1.139 1.273
S -0.869 0.370 1.506
H 1.309 0.446 1.322

Product (Å), at -143 kJ/mol:
F -1.734 -1.270 -0.282
C -0.728 -0.450 0.029
C 0.278 -0.127 -0.951
Br 0.012 -0.964 -2.668
O 1.212 0.600 -0.741
N 0.414 1.080 1.974
S -0.743 0.132 1.586
H 1.068 1.239 1.205

Changing bonds at start, saddle and product (Å; atoms numbered as listed): O5–N6 1.45, 1.80, 2.87